Calculated relative energies of isomers, kcal/mol (gas phase, no zero-point energy; best shapes found; ±0.5 kcal/mol)

| isomer | energy |
|---|---|
| CSC(=O)OC=N | 0.0 |
| CSC(=O)/C=[NH+]\[O-] | 44.2 |
| CSC1(O)C=NO1 | 63.0 |
| CS[C@@]12ON[C@@H]1O2 | 88.5 |
| C/[S+]=C1/ONC1[O-] | 100.3 |

| isomer | energy |
|---|---|
| N#CC1=NCCO1 | 0.0 |
| N#CC1=NCOC1 | 5.0 |
| C/N=C(/C#N)C=O | 14.7 |
| C=NC1(C#N)CO1 | 31.8 |